Isomers, calculated energies in kcal/mol (gas phase, electronic energies; best shapes found; machine-learned potential, ±0.6 kcal/mol)

| isomer | energy |
|---|---|
| CC/C(=C\N)C(C)Cl | 0.0 |
| CC/C(=C/N)C(C)Cl | 0.2 |
| CC[C@H](C=N)[C@H](C)Cl | 0.2 |